Lowest calculated barriers found (electronic energies, gas phase; reactants and products apart; closed-shell steps only; from a machine-learned potential)

C=CN(C)C.CC#CCS(=O)(=O)Cl
  CC#CC=S(=O)(Cl)OCCN(C)C   barrier 61.8 ± 0.9 kcal/mol, ΔE = 30.2 ± 0.9 kcal/mol
  CC1=C[C@@H](S(=O)(=O)Cl)C[C@H]1N(C)C   barrier 71.6 ± 0.9 kcal/mol, ΔE = -54.9 ± 0.9 kcal/mol
CN(CC(F)F)C(=O)CF
  CN(CC(F)F)/C(O)=C\F   barrier 66.8 ± 0.7 kcal/mol, ΔE = 28.2 ± 0.7 kcal/mol
  C/N=C(\CF)OCC(F)F   barrier 73.4 ± 0.7 kcal/mol, ΔE = 19.5 ± 0.7 kcal/mol
  CN(/C=C\F)C(=O)CF.F   barrier 73.5 ± 0.7 kcal/mol, ΔE = 23.5 ± 0.7 kcal/mol
  CO/C(CF)=N/CC(F)F   barrier 74.1 ± 0.7 kcal/mol, ΔE = 17.4 ± 0.7 kcal/mol
  C[NH+](CC(F)F)/C([O-])=C/F   barrier 77.8 ± 0.7 kcal/mol, ΔE = 45.5 ± 0.7 kcal/mol
  C=NCC(F)F.O=CCF   barrier 88.1 ± 0.7 kcal/mol, ΔE = 38.2 ± 0.7 kcal/mol
  CN(C(=O)CF)C(F)CF   barrier 90.3 ± 0.7 kcal/mol, ΔE = 7.6 ± 0.7 kcal/mol
  C=C(F)F.CNC(=O)CF   barrier 101.4 ± 0.7 kcal/mol, ΔE = 19.2 ± 0.7 kcal/mol
C=C=CCON.N=CC(O)N=S
  C#C[C@@H](CON)SN[C@@H](O)C=N   barrier 9.3 ± 0.8 kcal/mol, ΔE = -33.5 ± 0.8 kcal/mol
  C=C[C@@H](CO[NH-])/[S+]=N\[C@@H](O)C=N   barrier 31.3 ± 2.2 kcal/mol, ΔE = -7.0 ± 2.2 kcal/mol
C=CCCS(=O)(=O)Cl.NO
  C=CCCS(=O)(O)(Cl)ON   barrier 39.9 ± 0.7 kcal/mol, ΔE = 31.0 ± 0.7 kcal/mol
  CC(CCS(=O)(=O)Cl)ON   barrier 48.0 ± 0.7 kcal/mol, ΔE = -20.9 ± 0.7 kcal/mol
  NOCCCCS(=O)(=O)Cl   barrier 51.2 ± 0.8 kcal/mol, ΔE = -17.0 ± 0.7 kcal/mol
  C=CCCS(=O)(O)(Cl)NO   barrier 67.6 ± 0.7 kcal/mol, ΔE = 32.8 ± 0.7 kcal/mol
COCCC(=O)N(C)CN(C)C
  COC/C=C(\O)N(C)CN(C)C   barrier 65.8 ± 0.8 kcal/mol, ΔE = 19.6 ± 0.8 kcal/mol
  C/N=C/N(C)C.COCC[C]O   barrier 107.0 ± 0.8 kcal/mol, ΔE = 78.0 ± 0.8 kcal/mol
CC#CCC(=O)N(C)CC1CO1
  CC#CCC(=O)N(C)CCC=O   barrier 59.8 ± 2.2 kcal/mol, ΔE = -23.0 ± 0.8 kcal/mol
  CC#CCC(=O)N(C)/C=C/CO   barrier 63.9 ± 0.8 kcal/mol, ΔE = -12.9 ± 0.8 kcal/mol
  CC#CCC(=O)N(C)/C=C\CO   barrier 65.7 ± 0.8 kcal/mol, ΔE = -10.3 ± 0.8 kcal/mol
  CC1=C=C[C@@H](N(C)C[C@H]2CO2)O1   barrier 81.3 ± 0.8 kcal/mol, ΔE = 55.8 ± 0.8 kcal/mol
  CC1=C=C[C@@H](N(C)C[C@@H]2CO2)O1   barrier 82.2 ± 0.8 kcal/mol, ΔE = 51.7 ± 0.8 kcal/mol